Computed reactions, easiest found (electronic energies, gas phase; reactants and products apart; closed-shell steps only)

# CC(=O)NCC(=N)[SiH3]

| product | reaction energy (kcal/mol) | barrier (kcal/mol) |
|---|---|---|
| CC1NCC(=N)[SiH2]O1 | -16.0 ± 0.6 | 45.1 ± 0.6 |
| CC1(O)N=C([SiH3])CN1 | 8.3 ± 0.6 | 58.9 ± 0.6 |
| CC1(O)NCC(=N)[SiH2]1 | 14.7 ± 0.6 | 67.8 ± 0.6 |
| C=C(O)NCC(=N)[SiH3] | 25.7 ± 0.6 | 72.0 ± 0.6 |
| CC1=NCC(N)([SiH3])O1 | 2.9 ± 0.6 | 74.9 ± 0.6 |
| CC(=O)NC/C=N/[SiH3] | -12.1 ± 0.6 | 87.0 ± 2.1 |
| C.N=C([SiH3])CN=C=O | 19.2 ± 0.6 | 90.8 ± 0.6 |
| CNC(C)=O.N#C[SiH3] | -0.6 ± 0.6 | 103.0 ± 0.6 |


# C[C@H]1C[C@H](N=C=O)C1

| product | reaction energy (kcal/mol) | barrier (kcal/mol) |
|---|---|---|
| CC1C=CC1.N=C=O | 23.0 ± 0.6 | 73.5 ± 0.6 |
| CC(C)/C=C/N=C=O | -5.4 ± 0.6 | 76.5 ± 2.1 |
| CC1CC=NC(=O)C1 | -10.2 ± 0.6 | 77.2 ± 0.6 |


# CC(=N)CC#N.CCO

| product | reaction energy (kcal/mol) | barrier (kcal/mol) |
|---|---|---|
| CCOC(C)(N)CC#N | -16.6 ± 0.6 | 39.8 ± 0.6 |
| CC#N.CCOC(C)=N | -9.3 ± 0.6 | 73.2 ± 0.6 |
| CC(=N)CC(=N)C(C)O | -11.0 ± 0.6 | 92.8 ± 0.7 |


# CCC(=N)C1CCC1

| product | reaction energy (kcal/mol) | barrier (kcal/mol) |
|---|---|---|
| CCC(N)=C1CCC1 | 4.5 ± 0.6 | 70.6 ± 0.6 |
| C/C=C(/N)C1CCC1 | 5.4 ± 0.6 | 88.5 ± 0.6 |
| C1=CCC1.CCC=N | 32.9 ± 0.6 | 90.4 ± 2.1 |
| CC.N#CC1CCC1 | 5.8 ± 0.6 | 91.0 ± 0.6 |
| C1CCC1.CCC#N | 8.2 ± 0.6 | 99.1 ± 0.6 |